Ring opening: 10 computed examples (electronic energies, gas phase; closed-shell steps only)

reaction energy in kcal/mol
C=NCC1C(=C)n2[nH]op1o2 | C=NCC1C(=C)N=[NH+]OP1[O-] | -9 ± 1
CC1CN=C2CCCC2=N1 | C=NC1=C(/N=C/C)CCC1 | 23 ± 1
CC1=C(F)C(C)(N)C1 | C=C(C)/C(F)=C(\C)N | -9 ± 1
O=C1NN=C2SC12 | O=C1C=C([S-])N=[NH+]1 | -17 ± 2
CCCN1NC1CC | CC[CH-]/[NH+]=N\CCC | 7 ± 1
C1CC12OSS2 | [S-]S[O+]=C1CC1 | 18 ± 2
O=C[C@]12N=C(O)[C@H]1O2 | O=Cc1nc(O)co1 | -61 ± 1
NCC1=CONN1 | N=[NH+]/C(=C\[O-])CN | -29 ± 1
Cc1c(C#N)ncn1C | C#[N+][C-](C#N)/C(C)=N\C | 72 ± 1
O=C1NN=C2SC12 | [O-]C1=C[S+]=C=NN1 | 11 ± 2